Computed reactant, transition state and product (gas phase, no zero-point energy; machine-learned potential, ±2 kJ/mol)

CCCSC(O)=C=O → C=CC.O=CC(O)=S (loss of propene)

Start (Å)
C -1.447 1.751 -0.818
C -1.037 0.466 -0.110
C -0.202 -0.425 -1.012
S 0.365 -1.954 -0.209
C 1.535 -1.347 0.916
O 2.788 -0.887 0.546
C 1.146 -1.269 2.180
O 0.774 -1.203 3.280
H -0.571 2.322 -1.125
H -2.046 2.383 -0.164
H -2.036 1.538 -1.709
H -0.459 0.706 0.785
H -1.919 -0.084 0.220
H 0.675 0.100 -1.390
H -0.782 -0.765 -1.873
H 3.298 -1.641 0.237

Saddle point (Å), 181 kJ/mol above the start
C -0.696 1.618 -0.518
C -1.105 0.174 -0.311
C -0.700 -0.800 -1.235
S 0.893 -2.177 -0.130
C 1.474 -1.068 0.947
O 2.481 -0.194 0.683
C 0.437 -0.578 1.806
O 0.037 -0.562 2.919
H 0.331 1.675 -0.877
H -0.760 2.189 0.406
H -1.338 2.099 -1.255
H -0.367 -0.093 0.814
H -2.079 0.019 0.144
H -0.032 -0.521 -2.039
H -1.322 -1.664 -1.413
H 2.827 -0.422 -0.189

Product (Å), 5 kJ/mol from the start
C -0.463 1.898 -0.336
C -1.298 0.701 -0.648
C -0.947 -0.271 -1.489
S 1.441 -2.908 0.039
C 1.299 -1.433 0.699
O 2.148 -0.424 0.556
C 0.146 -1.090 1.611
O 0.132 -0.099 2.293
H 0.459 1.893 -0.914
H -0.201 1.915 0.723
H -1.005 2.819 -0.552
H -0.652 -1.844 1.614
H -2.253 0.627 -0.138
H -0.005 -0.237 -2.022
H -1.590 -1.120 -1.675
H 2.869 -0.732 -0.009

Bond lengths, start to saddle to product (Å; atoms in order): C2–H12 1.09, 1.37, 3.46; C3–S4 1.82, 2.38, 3.87; C7–H12 2.90, 1.37, 1.10